Loss of methanol, calculated barrier (gas phase, electronic energies; closed-shell steps only)

barrier in eV
COC(C)(N)CCF>>CC(=N)CCF.CO  2.25 ± 0.02
C/N=C/C(CN)(OC)[SiH2]C>>CN=C=C(CN)[SiH2]C.CO  3.28 ± 0.03
CO[C@]1(OCN)C[C@H]1CC#N>>CO.N#CCC1C=C1OCN  3.50 ± 0.03
C=CC(O)(CC[SiH3])OC>>C=CC(=O)CC[SiH3].CO  1.92 ± 0.03
C=C(N)N(N)CCOC>>CO.N=C1CCCN1N  3.82 ± 0.03
CO[C@H](CF)[C@@H](C)C=O>>CC(C=O)/C=C/F.CO  3.21 ± 0.03
CNCP(CO)N[SiH3]>>CNC/P=N/[SiH3].CO  3.12 ± 0.02
C=C(S)N(P)OC>>C=C(S)N=P.CO  2.17 ± 0.02
COC(C)(C)C(C)(C)O>>C=C(C)C(C)(C)O.CO  3.01 ± 0.02
CON(S)C(C)(O)C=O>>CC(O)(C=O)N=S.CO  1.68 ± 0.03
COCNC(F)OCCN>>C=NC(F)OCCN.CO  2.44 ± 0.03
CO[C@](O)(S)[C@@H](C)N>>CC(N)C(=O)S.CO  1.99 ± 0.02